Calculated reactions, lowest barriers found (electronic energies, gas phase; products apart; closed-shell steps only)

product, barrier, reaction energy (kcal/mol)

C#Cc1cccc(C)c1
C#CC1=C[C@H]2C[C@H]2C=C1	88.1 ± 2.1	+37.7 ± 0.4

* * *

FCCc1cccc(Cl)c1
C=Cc1cccc(Cl)c1.F	61.5 ± 0.7	+10.9 ± 0.7

* * *

O=C(OO)c1cccc(CF)c1
OC1(c2cccc(CF)c2)OO1	50.3 ± 0.8	+18.0 ± 0.8